[1,3] hydrogen shift, calculated barrier and reaction energy (electronic energies, gas phase; closed-shell steps only)

barrier, reaction energy in kcal/mol
CC(=O)CC(C#[O+])C(C)=O>>C=C(O)C(C#[O+])CC(C)=O  75.3 ± 0.4  +7.5 ± 0.4
CC(=O)C(=S)/N=N/CN>>CC(=O)C(=S)N/N=C/N  60.1 ± 0.6  -28.6 ± 0.6
CCC(Cl)C(N)=S>>CC/C(Cl)=C(/N)S  57.8 ± 0.5  +15.0 ± 0.5
CN=C=NSC>>C=N/C=N/SC  78.6 ± 0.4  +2.8 ± 0.4
CCC1CC=C(O)SN1>>CCC1CCC(=O)SN1  56.9 ± 0.6  -14.3 ± 0.6
COC(C)(C)N(C)C(N)=O>>COC(C)(C)[NH+](C)C(=N)[O-]  48.2 ± 0.7  +27.6 ± 0.7
CSOC(=N)O>>CSOC(N)=O  35.8 ± 0.4  -17.8 ± 0.4
CC1CN=C(N)C1>>CC1CNC(=N)C1  52.0 ± 0.5  +1.6 ± 0.5
C/C=C(\C)C(C)(S)NC>>C/C=C(\C)C(C)([S-])[NH2+]C  29.4 ± 0.6  +15.2 ± 0.6
O=C1[SiH2]CCC1=S>>OC1=[SiH]CCC1=S  70.4 ± 0.5  +4.3 ± 0.5
CCO[C@H](CC=O)[C@@H](C)F>>CCO[C@H](/C=C/O)[C@@H](C)F  68.8 ± 0.7  +8.8 ± 0.7
COC(=O)C/C(OO)=[O+]/[Al-]([Cl])([Cl])[Cl]>>COC(=O)/C=C(\OO)[OH+][Al-]([Cl])([Cl])[Cl]  73.2 ± 0.9  +27.1 ± 0.9
C[C@H]1CCSC(=O)[C@H]1N>>CC1CCSC(O)=C1N  75.1 ± 0.6  +11.3 ± 0.6
CCC(=N)C(C)N>>C/C=C(/N)C(C)N  66.2 ± 0.5  +2.7 ± 0.5
C=C=C(CN)NC>>C=C/C(CN)=N/C  51.6 ± 0.5  -14.0 ± 0.5
CCO/C(Br)=C/N>>CCOC(Br)C=N  66.6 ± 0.5  -3.0 ± 0.5
CS(=O)C1C=CC=CC1=O>>[CH2-][S+](O)C1C=CC=CC1=O  52.2 ± 0.7  +30.2 ± 0.7
C=CC#CC(N)S>>C=CC#CC([NH3+])[S-]  31.9 ± 0.5  +22.1 ± 0.5
O=C1[SiH2]CCC1=S>>O=C1[SiH2]CC=C1S  55.5 ± 0.5  -11.2 ± 0.5
CC(CN)CC(=O)F>>CC(/C=C(/O)F)CN  80.8 ± 0.6  +25.4 ± 0.6
CC/C(N)=C(/N)N(C)C>>CC/C(N)=C(/[NH-])[NH+](C)C  48.6 ± 0.6  +37.6 ± 0.7
O=C1C=COC(=O)C1F>>O=c1occc(O)c1F  70.9 ± 0.7  -6.0 ± 0.6
CCSCC(=O)C1C=N1>>CCSC/C(O)=C1C=N/1  74.2 ± 0.6  +22.7 ± 0.6
O=C1C=CC=CC1C(F)F>>OC1=C=CC=CC1C(F)F  75.4 ± 0.7  +53.9 ± 0.7
CC(C)NC[SiH3]>>CC(C)[NH2+]C[SiH2-]  53.9 ± 0.4  +41.4 ± 0.4